Computed barriers for different R in [R]CO with phosphaethene (addition) (electronic energies, gas phase; relative to separate molecules; lowest routes found; ±2 kJ/mol)

R = isopropyl: C=P.CC(C)CO → CPOCC(C)C

| R | barrier relative to R = H (kJ/mol) | reaction energy (kJ/mol) |
|---|---|---|
| isopropyl | -2 | -152 |
| H | 0 | -149 |
| tert-butyl | 1 | -156 |
| cyclobutyl | 1 | -153 |
| vinyl | 3 | -148 |
| benzyl | 5 | -152 |
| 2-hydroxyethyl | 6 | -145 |
| 2-furyl | 7 | -150 |
| 4-cyanophenyl | 7 | -151 |
| propargyl | 7 | -143 |
| 4-(trifluoromethyl)phenyl | 10 | -151 |
| cyanomethyl | 11 | -148 |
| cyano | 11 | -147 |
| bromo | 13 | -148 |
| oxiranyl | 13 | -143 |
| trifluoromethyl | 15 | -143 |
| difluoromethyl | 18 | -141 |
| methoxy | 25 | -148 |
| methylsulfinyl | 26 | -136 |
(R = H: 106 kJ/mol)